Calculated reaction energies (gas phase, electronic energies; relative to separate molecules; from a machine-learned potential)

# CC1(P)CC1=O.CNC=C(O)O

| product | reaction energy (kcal/mol) | kind |
|---|---|---|
| C/N=C/C(O)(O)[C@@]1(O)C[C@]1(C)P | -31.6 ± 0.8 | addition |


# BrC1CN=N1.N=C1CSC1F

| product | reaction energy (kcal/mol) | kind |
|---|---|---|
| N[C@@]1(N2CC(Br)=N2)CS[C@H]1F | -24.9 ± 0.8 | addition |


# BrC1=NS1

| product | reaction energy (kcal/mol) | kind |
|---|---|---|
| S=C=NBr | -19.6 ± 0.3 |  |